Calculated reactions, lowest barriers found (gas phase, no zero-point energy; products apart; ±0.6 kcal/mol)

reaction, reaction energy, barrier (kcal/mol)
CCNC(C)(O)CN >> CC(=O)CN.CCN  12.3  41.1
CCNC(C)(O)CN >> CC/N=C(\C)CN.O  13.2  48.7
CCNC(C)(O)CN >> CC/N=C(/C)CN.O  16.3  54.9
CCNC(C)(O)CN >> CCN/C(C)=C/N.O  16.9  55.0
CCNC(C)(O)CN >> CC[NH2+]C(C)(O)[CH-]N  63.9  70.0
CCNC(C)(O)CN >> CCNC(C)=O.CN  -0.3  71.9
CCNC(C)(O)CN >> C=C.CC(N)(O)CN  19.0  76.0
CCNC(C)(O)CN >> C.CCNC(=O)CN  -6.1  78.3
C/C=N\C(C)=C=N >> CC/N=C(/C)C#N  -27.8  31.1
C/C=N\C(C)=C=N >> C=C/N=C(/C)C=N  -9.4  33.2
C/C=N\C(C)=C=N >> CC1=NC(C)C1=N  -11.0  34.7
C/C=N\C(C)=C=N >> C=C/N=C(/C)[C]N  22.4  38.0
C/C=N\C(C)=C=N >> C=CN1C(=N)C1C  11.3  60.6
C/C=N\C(C)=C=N >> C/C=N\C1(C)C=N1  13.7  62.7